Loss of ammonia, calculated (electronic energies, gas phase; products apart; closed-shell steps only; from a machine-learned potential, ±0.6 kcal/mol)

(barrier, reaction energy; kcal/mol)
CO[C@@H](C)[C@](N)(O)[SiH3] → COC(C)C(=O)[SiH3].N: 42.2, 10.8
CCCPC(C)N → C/C=P\CCC.N: 50.5, 13.3
CC1(N)CC(=O)C/C1=N\N → CC1=CC(=O)C/C1=N\N.N: 52.4, 4.8
C#CB1N=C(CCN)C[SiH2]1 → C#CB1N=C(C=C)C[SiH2]1.N: 52.7, 13.0
C=C1CCC(N)NC1 → C=C1CCC=NC1.N: 61.9, 12.5
C=C=CC1(N)CCN1 → C=C=CC1=NCC1.N: 63.2, 11.6
C=C(C(=N)N)[C@@H](O)[C@H](C)N → C=C(C#N)[C@@H](O)[C@H](C)N.N: 65.7, 13.0
COCC(N)CF → CO/C=C/CF.N: 71.9, 12.6
CCSN(C)C(N)CN → CCSN(C)/C=C/N.N: 74.8, 15.6
C=CCC(N)(CO)OC → C=C/C=C(\CO)OC.N: 76.3, 15.2